Calculated reaction path (electronic energies, gas phase; from a machine-learned potential, ±0.8 kcal/mol)

CS[C@@H]1C(=O)NC(=O)[C@H]1C(F)F → CS[C@@H]1C(O)=NC(=O)[C@H]1C(F)F ([1,3] hydrogen shift)

Reactant (Å):
O 2.4 2.1 -0.7
C 1.6 1.2 -0.3
N 1.8 0.5 0.9
C 0.8 -0.5 1.1
O 0.8 -1.3 2.0
C -0.3 -0.2 0.0
C 0.3 0.8 -0.9
S -1.8 0.5 0.8
C -2.4 -0.9 1.8
C 0.6 0.2 -2.3
F 1.4 -0.9 -2.2
F -0.5 -0.1 -2.9
H 2.6 0.5 1.4
H -0.6 -1.2 -0.5
H -0.3 1.7 -1.1
H -1.6 -1.2 2.5
H -3.3 -0.6 2.2
H -2.6 -1.7 1.1
H 1.1 0.9 -2.9

Transition state (Å), 54.4 kcal/mol above it:
O 2.4 2.1 -0.8
C 1.7 1.3 -0.3
N 1.8 0.5 0.8
C 0.8 -0.3 1.0
O 1.0 -1.0 2.1
C -0.3 -0.2 0.0
C 0.3 0.8 -1.0
S -1.8 0.5 0.8
C -2.3 -1.0 1.7
C 0.6 0.3 -2.3
F 1.3 -0.8 -2.2
F -0.6 -0.0 -2.9
H 2.1 -0.2 1.9
H -0.5 -1.1 -0.5
H -0.3 1.7 -1.1
H -1.5 -1.2 2.5
H -3.2 -0.7 2.3
H -2.5 -1.8 1.1
H 1.1 1.0 -3.0

Product (Å), at 16.4 kcal/mol:
O 2.4 2.1 -0.9
C 1.7 1.3 -0.4
N 2.0 0.6 0.8
C 1.0 -0.1 1.0
O 0.9 -1.0 2.0
C -0.2 -0.1 0.0
C 0.3 0.9 -1.0
S -1.7 0.5 0.8
C -2.3 -1.0 1.7
C 0.5 0.3 -2.4
F 1.3 -0.8 -2.3
F -0.7 -0.1 -2.9
H 1.7 -0.9 2.5
H -0.4 -1.1 -0.4
H -0.3 1.8 -1.1
H -1.6 -1.2 2.5
H -3.2 -0.7 2.2
H -2.4 -1.8 1.0
H 1.0 1.0 -3.1

Bond lengths, start to saddle to product (Å; atoms in order): N3-H13 1.01, 1.34, 2.31; O5-H13 2.62, 1.35, 0.97